Isomers by computed energy, kJ/mol (gas phase, no zero-point energy; best shapes found; machine-learned potential, ±3 kJ/mol)

C=C(C)C(C)CCSC < CSC[C@@H]1[C@H](C)C1(C)C < CSCCC1CC1(C)C
0, 26, 27

---

CC(=C=O)C(Cl)NC=O < C=C1C(=O)[C@@H](O)N[C@H]1Cl < C=C(C(=O)C=O)C(N)Cl < C=C1[C@H](Cl)N2[C@H](O)[C@@]12O
0, 5, 45, 193